Calculated reactions, lowest barriers found (gas phase, no zero-point energy; products apart; closed-shell steps only; machine-learned potential, ±0.6 kcal/mol)

product, barrier, reaction energy (kcal/mol)

C(#Cc1ccco1)CCc1ccccc1
C1=C[C@H]2C3=C[C@@H]1C(c1ccco1)=C2CC3	69.0	46.5

* * *

N#CCC#CCC(N)=O
N#CCC#CCC(=N)O	47.3	12.2  ([1,3] hydrogen shift)
C=C=CCC#N.N=C=O	60.5	16.6  (loss of isocyanic acid)
N=C1CC1=C=CC(N)=O	66.3	43.0
N#CCC1=C=CC(N)O1	80.3	53.3
CC#CCC#N.N=C=O	86.3	15.2  (loss of isocyanic acid)

* * *

C=C(C)CC#CCc1ccccc1
C=C(C)C1C=C1Cc1ccccc1	73.9	17.3

* * *

C[C@H]1CCCCN[C@H]1C
C=CCC[C@H](C)[C@H](C)N	71.8	11.4
C[C-]1CCCC[NH2+]C1C	79.8	77.2  (hydrogen shift)
C=N[C@@H](C)[C@@H](C)CCC	105.5	11.2
C=CNCCCCCC	107.8	13.4